Easiest reactions found, calculated (gas phase, no zero-point energy; relative to separate molecules; products in contact; closed-shell steps only)

COCOC=C1C=CC(=[NH2+])C=C1
1. COC/[O+]=C/C1=CCC(=N)C=C1; Ea = 361 ± 4 kJ/mol, ΔE 180 ± 4 kJ/mol  ([1,3] hydrogen shift)
2. COC/[O+]=C\C1=CCC(=N)C=C1; Ea = 367 ± 4 kJ/mol, ΔE 204 ± 4 kJ/mol  ([1,3] hydrogen shift)
3. C.[NH2+]=C1C=CC(=COC=O)C=C1; Ea = 379 ± 4 kJ/mol, ΔE 5 ± 4 kJ/mol  (loss of methane)

CC12N=CN1S2.O=C(F)C1=NS1
1. CC1=N[C@@H]2N1S[C@]1(C(=O)F)SN21; Ea = 90 ± 9 kJ/mol, ΔE -263 ± 4 kJ/mol